Computed reactions, easiest found (gas phase, no zero-point energy; reactants and products apart; closed-shell steps only; from a machine-learned potential)

{"reactant": "OC1=C(F)CO1", "reactions_kcal_mol": [{"product": "C=C(F)C(=O)O", "barrier": 22.3, "reaction_energy": -49.6, "error": 0.4, "type": "ring opening"}, {"product": "O=C=C(F)CO", "barrier": 58.3, "reaction_energy": -11.4, "error": 0.4}, {"product": "O=C1OCC1F", "barrier": 63.0, "reaction_energy": -36.6, "error": 0.4, "type": "[1,3] hydrogen shift"}, {"product": "OC1=[O+][CH-]C1F", "barrier": 70.5, "reaction_energy": 42.4, "error": 2.0, "type": "[1,2] hydrogen shift"}]}

---

{"reactant": "C=C/C(CC(=C)N)=N\\C", "reactions_kcal_mol": [{"product": "C=CC1(NC)CC(=N)C1", "barrier": 37.0, "reaction_energy": 11.4, "error": 0.6}, {"product": "C=N/C(=C\\C)CC(=C)N", "barrier": 38.8, "reaction_energy": 0.7, "error": 0.6, "type": "[1,5] hydrogen shift"}, {"product": "C/N=C1/CC(=N)CC1C", "barrier": 50.2, "reaction_energy": -18.2, "error": 0.6}, {"product": "C=C[C@]1(N=C)C[C@]1(C)N", "barrier": 53.9, "reaction_energy": 14.9, "error": 0.6}]}

---

{"reactant": "FC#CC(=S)N1OS1.NSC(=O)O", "reactions_kcal_mol": [{"product": "O=C(O)S[NH2+]C(F)=C=C([S-])N1OS1", "barrier": 11.9, "reaction_energy": -0.6, "error": 0.9, "type": "addition"}, {"product": "O=C(O)SNSC(=C=CF)N1OS1", "barrier": 41.2, "reaction_energy": -19.5, "error": 1.0, "type": "addition"}]}

---

{"reactant": "CN[C@H](N)[C@H]1CN1/C=C/O", "reactions_kcal_mol": [{"product": "CN/C(N)=C/C/N=C/CO", "barrier": 43.0, "reaction_energy": -26.0, "error": 0.7}, {"product": "CNC(N)/C=C/N=C\\CO", "barrier": 45.3, "reaction_energy": -15.5, "error": 0.7}, {"product": "CN[C@H](N)[C@H]1CN1CC=O", "barrier": 60.5, "reaction_energy": -12.6, "error": 0.7, "type": "[1,3] hydrogen shift"}]}

---

{"reactant": "CC/C(=C/C(F)F)C1CC1", "reactions_kcal_mol": [{"product": "CCC1=CCCC1C(F)F", "barrier": 60.2, "reaction_energy": -26.8, "error": 0.7, "type": "[1,3] shift of a group"}, {"product": "C=CC/C(=C\\C(F)F)CC", "barrier": 61.7, "reaction_energy": -5.4, "error": 2.1}, {"product": "CCC(/C=C/F)=C1CC1.F", "barrier": 63.4, "reaction_energy": 26.1, "error": 0.7, "type": "loss of hydrogen fluoride"}, {"product": "CC/C=C(/C=C(F)F)CC", "barrier": 70.9, "reaction_energy": -4.5, "error": 0.7}, {"product": "C/C=C(\\C=C\\F)C1CC1.F", "barrier": 70.9, "reaction_energy": 16.4, "error": 0.7, "type": "loss of hydrogen fluoride"}]}

---

{"reactant": "C=C(CF)C1CC1", "reactions_kcal_mol": [{"product": "FCC1=CCCC1", "barrier": 52.3, "reaction_energy": -24.0, "error": 2.1, "type": "[1,3] shift of a group"}, {"product": "C=CCC(=C)CF", "barrier": 62.9, "reaction_energy": -5.6, "error": 2.1}]}